Calculated start, saddle point and product (gas phase, no zero-point energy; machine-learned potential, ±0.6 kcal/mol)

C=C(CC)OC(C)(C)N → CC(C)=N.CCC(C)=O

Reactant (Å):
C -0.67 -1.59 0.01
C -0.61 -0.36 0.53
C -1.50 0.13 1.63
C -2.48 -0.89 2.19
O 0.23 0.65 0.19
C 1.10 0.62 -0.99
C 1.65 2.03 -1.02
C 2.22 -0.38 -0.79
N 0.40 0.37 -2.21
H -0.02 -1.96 -0.77
H -1.40 -2.28 0.39
H -2.04 1.00 1.25
H -0.85 0.51 2.43
H -1.96 -1.76 2.60
H -3.06 -0.44 3.00
H -3.18 -1.24 1.43
H 2.33 2.14 -1.86
H 0.84 2.75 -1.12
H 2.18 2.24 -0.09
H 1.89 -1.41 -0.90
H 2.66 -0.26 0.20
H 2.99 -0.20 -1.54
H -0.07 -0.52 -2.21
H -0.31 1.09 -2.36

Transition state (Å), 30 kcal/mol above it:
C -0.52 -1.62 0.07
C -0.29 -0.50 0.89
C -1.43 0.15 1.64
C -2.59 -0.75 2.04
O 0.81 0.11 0.89
C 1.22 0.63 -1.31
C 1.45 2.08 -1.04
C 2.41 -0.27 -1.32
N 0.10 0.18 -1.80
H 0.35 -2.23 -0.18
H -1.46 -2.14 0.12
H -1.79 0.99 1.03
H -0.98 0.61 2.53
H -2.24 -1.61 2.60
H -3.31 -0.21 2.65
H -3.13 -1.12 1.16
H 2.05 2.50 -1.85
H 0.51 2.62 -0.97
H 2.00 2.19 -0.11
H 2.10 -1.31 -1.35
H 3.03 -0.10 -0.45
H 2.99 -0.06 -2.23
H -0.30 -0.77 -1.22
H -0.64 0.89 -1.79

Product (Å), at -5 kcal/mol:
C -0.20 -1.95 0.30
C -0.11 -0.65 1.05
C -1.40 0.08 1.35
C -2.45 -0.79 2.03
O 0.97 -0.20 1.40
C 1.00 1.01 -1.55
C 1.54 2.23 -0.87
C 1.99 -0.08 -1.82
N -0.23 0.83 -1.87
H 0.79 -2.31 0.05
H -0.72 -2.69 0.91
H -1.78 0.44 0.39
H -1.15 0.94 1.96
H -2.07 -1.21 2.96
H -3.33 -0.20 2.27
H -2.76 -1.61 1.39
H 2.37 2.65 -1.45
H 0.78 2.99 -0.75
H 1.93 1.96 0.11
H 1.50 -0.92 -2.31
H 2.44 -0.41 -0.88
H 2.79 0.29 -2.45
H -0.79 -1.80 -0.61
H -0.77 1.66 -1.62

Bond lengths, start to saddle to product (Å; atoms in order): O5-C6 1.46, 2.29, 3.18; N9-H23 1.01, 1.18, 2.97; C1-H23 2.53, 1.56, 1.09